[1,3] shift of a group, calculated barrier (electronic energies, gas phase; closed-shell steps only)

barrier in kcal/mol
CN(N)C(=O)Br | CO/C(Br)=N/N | 76.8 ± 0.4
C1=CCCC2CC=12 | C=C1C2=CCCC12 | 32.4 ± 2.0
CCC#CC1OCP(S)S1 | CCC1=C=CSP(S)CO1 | 65.3 ± 0.7
N#CO[C@@](F)(Cl)[C@](N)(Br)C[SiH3] | N[C@@](Br)(C[SiH3])[C@](F)(Cl)N=C=O | 56.5 ± 0.8
C=C=C(N)C(C)(O)Br | C=C(Br)/C(N)=C(\C)O | 32.3 ± 0.6
CC[C@@](F)(Cl)[C@H]1C=C[C@H]2C[C@H]21 | CC[C@@](F)(Cl)[C@H]1[C@H]2C=CC[C@H]21 | 44.5 ± 2.2
CNC/N=C(\OC)SC | CNCN(C)C(=S)OC | 63.2 ± 0.6
OBC12CC(O)=C1C2 | C=C1[C@]2(BO)C[C@]12O | 32.8 ± 0.6
CCCC#CC1=C(NO)C1 | CCCC#CC1(O)CC1=N | 44.0 ± 2.1
C=C(S)C1(O)CN=C1C | CC1=NCC(O)=C(S)C1 | 48.5 ± 2.1